Calculated reactions (gas phase, electronic energies; closed-shell steps only)

From S=C=C(Cl)/N=C1\NO1
  O=C1N=C(Cl)C(=S)N1   barrier 10 ± 2 kcal/mol
  N=C([O-])/N=C(/Cl)C#[S+]   barrier 14 ± 2 kcal/mol
  O=C(N=C=C=S)NCl   barrier 16 ± 1 kcal/mol

From CC[C@@H]1C[C@@]1(CS)N(C)[SiH3]
  CCC1C/C1=C\S.CN[SiH3]   barrier 70 ± 1 kcal/mol

From C=C(C)C=C(S)S
  CC(C)=CC(=S)S   barrier 20 ± 1 kcal/mol
  C=C(C)C=C=S.S   barrier 42 ± 1 kcal/mol
  C=C(C)CC(=S)S   barrier 52 ± 1 kcal/mol
  C.C=C=CC(=S)S   barrier 71 ± 1 kcal/mol

From C=C(C)[C@@](S)(OC)O[C@@H](C)N
  C=C(C)C(=S)OC.CC(N)O   barrier 35 ± 1 kcal/mol

From CO[C@@H]1O[C@](F)(Cl)S1
  COC=S.O=C(F)Cl   barrier 27 ± 1 kcal/mol
  COC=O.FC(=S)Cl   barrier 27 ± 1 kcal/mol

From C=C(CBr)C(CC)=C(C)C
  C=C(C)/C(CC)=C(\C)CBr   barrier 39 ± 1 kcal/mol